Calculated reactions, lowest barriers found (gas phase, electronic energies; products apart; closed-shell steps only; machine-learned potential, ±0.7 kcal/mol)

# CC(C)(Br)O[SiH3]

| product | barrier (kcal/mol) | reaction energy (kcal/mol) |
|---|---|---|
| CC(C)=O.[SiH3]Br | 27.7 | 8.1 |
| CC(CBr)O[SiH3] | 62.5 | 5.0 |
| C=C(C)Br.O[SiH3] | 71.3 | 19.7 |


# CCCCCC(=O)C#N

| product | barrier (kcal/mol) | reaction energy (kcal/mol) |
|---|---|---|
| CCCC/C=C(/O)C#N | 71.3 | 6.3 |
| CCCC1CC([O-])=C=[NH+]1 | 82.3 | 32.7 |
| CCCCCC#N.[C-]#[O+] | 110.0 | -3.9 |


# C[Si](C)(Cl)CS(C)(=O)=O

| product | barrier (kcal/mol) | reaction energy (kcal/mol) |
|---|---|---|
| C=S(C)(=O)O[Si](C)(C)Cl | 32.1 | 22.0 |
| C[Si](C)(Cl)C=S(C)(=O)O | 58.9 | 37.0 |
| C[Si](C)=CS(C)(=O)=O.Cl | 75.0 | 74.5 |
| C[Si](C)(CCl)S(C)(=O)=O | 85.6 | 39.4 |


# CN1O[C@@]1(C)[C@@H](CBr)NO

| product | barrier (kcal/mol) | reaction energy (kcal/mol) |
|---|---|---|
| CN1O[C@@]1(C)[C@@H](CBr)[NH2+][O-] | 49.5 | 16.8 |
| C=N[C@@](C)(O)[C@@H](CBr)NO | 51.2 | -43.4 |
| CN1OC1(C)C(=N)CBr.O | 62.9 | -26.0 |


# CC(=N)/N=C(C)/C(C)=N\N

| product | barrier (kcal/mol) | reaction energy (kcal/mol) |
|---|---|---|
| CC(=N)N/C(C)=C(/C)N=N | 10.8 | 1.6 |
| C=C(/N=C(/C)N)/C(C)=N\N | 48.5 | -2.2 |
| C.C=C(N=C=N)/C(C)=N\N | 82.2 | 22.8 |
| C.CC(=N/N)/C(C)=N/C#N | 106.5 | 15.3 |


# C/C(O)=C(\S)[C@@]1(C)C[C@]1(S)Cl

| product | barrier (kcal/mol) | reaction energy (kcal/mol) |
|---|---|---|
| CC(=O)/C(S)=C(\C)CC(S)Cl | 36.2 | -15.5 |
| CC(=O)/C(S)=C(\C)C(C)(S)Cl | 43.0 | -10.4 |
| C/C(O)=C(\S)C1(C)CC1=S.Cl | 51.2 | 19.0 |
| C/C(O)=C(\S)C1(C)C=C1S.Cl | 56.5 | 36.1 |
| C/C(O)=C(\S)C(C)(C)C(=S)Cl | 63.2 | -8.2 |